Calculated reactions (gas phase, no zero-point energy; relative to separate molecules; closed-shell steps only; from a machine-learned potential)

Start: C=CNC(C)C.SN1COC1

| product | barrier (kJ/mol) | kind |
|---|---|---|
| CC(C)/N=C/CCOCNS | 177 ± 9 |  |

---

Start: FC#C/C(=C\S)C1=CCS1

| product | barrier (kJ/mol) | kind |
|---|---|---|
| C=CC(=S)/C(C#CF)=C/S | 112 ± 3 | ring opening |

---

Start: COCC(=C=S)C(C)C

| product | barrier (kJ/mol) | kind |
|---|---|---|
| CC(C)C1=C(S)COC1 | 202 ± 3 |  |
| C=CC.COCC#CS | 239 ± 3 | loss of propene |
| C/C=C(\COC)C(C)=S | 334 ± 3 | [1,3] shift of a group |
| C=CC.COCC=C=S | 354 ± 9 | loss of propene |

---

Start: [N-]=[N+]=NC(=O)C/C=C\Cc1ccccc1

| product | barrier (kJ/mol) | kind |
|---|---|---|
| N#N.O=C=NC/C=C\Cc1ccccc1 | 113 ± 4 | loss of nitrogen |
| O=C1CC=CN(Cc2ccccc2)N=N1 | 382 ± 9 |  |

---

Start: CC(C)=NC(C)(C)C=O

| product | barrier (kJ/mol) | kind |
|---|---|---|
| C=C(C)N1C(O)C1(C)C | 187 ± 3 |  |
| CC1=NC(C)(C)OC1C | 228 ± 3 |  |
| C=C(C)NC(C)(C)C=O | 270 ± 3 | [1,3] hydrogen shift |
| C=C(C)N=C(C)C.C=O | 272 ± 3 | loss of formaldehyde |
| C.C=C(C)/N=C(\C)C=O | 316 ± 3 | loss of methane |

---

Start: CN(C)/C=C/COO

| product | barrier (kJ/mol) | kind |
|---|---|---|
| CN(C)C1CCOO1 | 197 ± 2 |  |

---

Start: C#CSCC=O.O=C1CSP1

| product | barrier (kJ/mol) | kind |
|---|---|---|
| C#CSCC(O)OC1=PSC1 | 96 ± 3 | addition |
| C=C(SCC=O)P1SCC1=O | 104 ± 3 | addition |

---

Start: C=NC(C)(O)CC

| product | barrier (kJ/mol) | kind |
|---|---|---|
| C=N.CCC(C)=O | 189 ± 2 |  |
| C/N=C(/C)O.C=C | 234 ± 2 | loss of ethylene |
| C=N/C(C)=C\C.O | 260 ± 2 | loss of water |
| C#[N+][C-](C)CC.O | 261 ± 2 | loss of water |
| C=N/C(C)=C/C.O | 264 ± 2 | loss of water |
| C=NC(=C)CC.O | 312 ± 2 | loss of water |
| C.C=NC(=O)CC | 354 ± 2 | loss of methane |
| C=NC(C)=O.CC | 356 ± 2 | loss of ethane |

---

Start: C/N=C/C(Cl)(CN)OC

| product | barrier (kJ/mol) | kind |
|---|---|---|
| C=N/C=C(/CN)OC.Cl | 190 ± 3 | loss of hydrogen chloride |
| CN=C=C(CN)OC.Cl | 196 ± 3 | loss of hydrogen chloride |
| CN=C=C(Cl)CN.CO | 355 ± 3 | loss of methanol |

---

Start: C/C=C/CS.N#COC(=N)Cl

| product | barrier (kJ/mol) | kind |
|---|---|---|
| CC(/C=C\S)C(=N)OC(=N)Cl | 115 ± 3 | addition |
| CC(/C=C/S)C(=N)OC(=N)Cl | 117 ± 3 | addition |
| C=C[C@H](CS)[C@@](N)(Cl)OC#N | 159 ± 3 | addition |
| CC(/C=C/S)/N=C/OC(=N)Cl | 168 ± 3 | addition |

---

Start: C=C=NCCN.CSC1=C(C)NO1

| product | barrier (kJ/mol) | kind |
|---|---|---|
| CSC1(/C(C)=N/CCN)ON=C1C | 105 ± 4 | addition |
| CSC1(C/C=N/CCN)ON=C1C | 129 ± 4 | addition |
| CSC1(C/C=N\CCN)ON=C1C | 135 ± 4 | addition |
| C/[S+]=C1\ON=C1C.C=C[N-]CCN | 200 ± 9 | hydrogen transfer between molecules |

---

Start: CC(C)(N)CCl.CC1=NBON1

| product | barrier (kJ/mol) | kind |
|---|---|---|
| C/C(=N/BON)NC(C)(C)CCl | 290 ± 4 |  |